Calculated reaction energies (gas phase, no zero-point energy; products apart; ±0.03 eV)

Reactant: C=CC(C)C(C)=C=NC
Product: C=C1/C(=N/C)[C@H](C)[C@H]1C
Reaction energy: -0.32 eV

Reactant: C=CC(C)C(C)=C=NC
Product: C=C1/C(=N/C)CCC1C
Reaction energy: -1.18 eV

Reactant: C=CC(C)C(C)=C=NC
Product: C#C.C/C=C(C)\C=N\C
Reaction energy: 1.21 eV